Calculated reactions (gas phase, no zero-point energy; relative to separate molecules; closed-shell steps only)

Reactions of C#COC#CO.N=COCO

| product | barrier (kJ/mol) |
|---|---|
| C#COC(=C=O)C(N)OCO | 22 ± 3 |

---

Reactions of CC(C)NCl.CNOC(C)=N

| product | barrier (kJ/mol) |
|---|---|
| CNOC(C)(N)N(Cl)C(C)C | 165 ± 3 |

---

Reactions of CC[C@H](S)S[C@@H](C)C(C)=N

| product | barrier (kJ/mol) |
|---|---|
| CC(=N)C(C)S.CCC=S | 175 ± 3 |
| C/C=C/SC(C)C(C)=N.S | 256 ± 9 |
| C=C(N)[C@H](C)S[C@@H](S)CC | 294 ± 3 |
| CC.CC(=N)C(C)SC=S | 341 ± 3 |
| C.CC[C@H](S)S[C@@H](C)C#N | 425 ± 3 |

---

Reactions of OC1=C[C@H]([C@@H](F)Cl)NN1

| product | barrier (kJ/mol) |
|---|---|
| NN[C@H](C=C=O)[C@@H](F)Cl | 205 ± 3 |
| O=C1C[C@H]([C@@H](F)Cl)NN1 | 235 ± 3 |
| F.OC1=C/C(=C/Cl)NN1 | 295 ± 3 |
| FCCl.Oc1cc[nH]n1 | 320 ± 3 |

---

Reactions of C#CC(C)(C)OP(O)O

| product | barrier (kJ/mol) |
|---|---|
| C#CC(C)(C)O.O=PO | 150 ± 3 |
| C#CC(C)(C)OP=O.O | 155 ± 3 |

---

Reactions of C/C(F)=C(\F)C=N

| product | barrier (kJ/mol) |
|---|---|
| CC1(F)NC=C1F | 258 ± 2 |
| C=C(F)/C(F)=C\N | 321 ± 2 |
| C=C=C(F)C=N.F | 329 ± 2 |
| C[C@H](F)[C@]1(F)C=N1 | 339 ± 9 |
| C=C(F)/C(F)=C/N | 373 ± 2 |
| C/C(F)=C1C=N/1.F | 389 ± 2 |

---

Reactions of CSONC(C)C=C=C(C)N

| product | barrier (kJ/mol) |
|---|---|
| CSONC(C)/C=C/C(C)=N | 215 ± 3 |
| C=S.CC(N)=C=CC(C)NO | 228 ± 3 |

---

Reactions of CC[Si@H](C)[C@](N)(F)N=S

| product | barrier (kJ/mol) |
|---|---|
| CC[SiH](C)/[N+]([S-])=C(/N)F | 32 ± 9 |
| CC[Si]1(C)[NH+]([S-])C1(N)F | 165 ± 9 |